Computed barriers and reaction energies (electronic energies, gas phase; relative to the pair in contact; products in contact; from a machine-learned potential)

reactant: O=[CH:1]c1ccccc1.[OH-:2]
product: [O-][CH:1](c1ccccc1)[OH:2]
bonds: formed C1–O2
barrier: 4.5 ± 0.4 kcal/mol
reaction energy: -12.1 ± 0.4 kcal/mol

reactant: O=Cc1cccc[cH:1]1.[OH-:2]
product: O=Cc1cccc[c-:1]1.[OH2:2]
bonds: broken C1–H3; formed H3–O2
barrier: 6.3 ± 0.4 kcal/mol
reaction energy: 3.8 ± 0.4 kcal/mol

reactant: O=Cc1cc[cH:1]cc1.[OH-:2]
product: O=Cc1cc[c-:1]cc1.[OH2:2]
bonds: broken C1–H3; formed H3–O2
barrier: 8.5 ± 0.4 kcal/mol
reaction energy: 6.3 ± 0.5 kcal/mol

reactant: O=Cc1ccc[cH:1]c1.[OH-:2]
product: [O-]/C=C1\C=CC=[C:1]=C1.[OH2:2]
bonds: broken C1–H3; formed H3–O2
barrier: 8.9 ± 0.4 kcal/mol
reaction energy: 6.9 ± 0.5 kcal/mol

reactant: O=[CH:1]c1ccccc1.[OH-:2]
product: O=[C-:1]c1ccccc1.[OH2:2]
bonds: broken C1–H3; formed H3–O2
barrier: 9.1 ± 0.4 kcal/mol
reaction energy: 7.2 ± 0.4 kcal/mol

---

reactant: CC(=O)[O-:3].O=[CH:1][Cl:2]
product: CC(=O)[OH:3].[Cl-:2].[O+]#[C-:1]
bonds: broken C1–Cl2, C1–H4; formed H4–O3
barrier: 0.8 ± 0.5 kcal/mol
reaction energy: -28.4 ± 0.5 kcal/mol

reactant: O=[C:4]([O-])[CH3:3].O=[CH:1][Cl:2]
product: O=[C:4]=O.[CH4:3].[Cl-:2].[O+]#[C-:1]
bonds: broken C1–Cl2, C1–H5, C3–C4; formed H5–C3
barrier: 45.5 ± 0.5 kcal/mol
reaction energy: -21.7 ± 0.5 kcal/mol

---

reactant: CCc1cc[cH:1]o1.C[O-:2]
product: CCc1cc[c-:1]o1.C[OH:2]
bonds: broken C1–H3; formed H3–O2
barrier: 3.4 ± 0.4 kcal/mol
reaction energy: 2.2 ± 0.4 kcal/mol

reactant: CCc1c[cH:1]co1.C[O-:2]
product: CCc1c[c-:1]co1.C[OH:2]
bonds: broken C1–H3; formed H3–O2
barrier: 6.4 ± 0.4 kcal/mol
reaction energy: 5.8 ± 0.4 kcal/mol

reactant: C[CH2:1]c1ccco1.C[O-:2]
product: C[CH-:1]c1ccco1.C[OH:2]
bonds: broken C1–H3; formed H3–O2
barrier: 7.4 ± 0.4 kcal/mol
reaction energy: 3.5 ± 0.4 kcal/mol

reactant: CC[c:1]1ccco1.C[O-:2]
product: CC[C:1]1([O:2]C)C=C[CH-]O1
bonds: formed C1–O2
barrier: 13.9 ± 0.4 kcal/mol
reaction energy: 11.0 ± 0.4 kcal/mol

reactant: CCc1cc[cH:1]o1.C[O-:2]
product: CC[C-]1C=C[CH:1]([O:2]C)O1
bonds: formed C1–O2
barrier: 15.4 ± 0.4 kcal/mol
reaction energy: 12.8 ± 2.0 kcal/mol

---

reactant: N#C[CH2-:2].O=COC(=O)[CH3:1]
product: N#C[CH3:2].O=COC([O-])=[CH2:1]
bonds: broken C1–H3; formed H3–C2
barrier: 5.5 ± 0.6 kcal/mol
reaction energy: -18.1 ± 0.6 kcal/mol

reactant: O=COC(=O)[CH3:1].[CH2-]C#[N:2]
product: C=C=[NH:2].O=COC([O-])=[CH2:1]
bonds: broken C1–H3; formed H3–N2
barrier: 14.2 ± 0.6 kcal/mol
reaction energy: 10.8 ± 0.6 kcal/mol

reactant: C([CH2-:3])#[N:4].C[C:1](OC=O)=[O:2]
product: C[C:1](OC=O)([OH:2])[N-:4]C#[CH:3]
bonds: broken C3–H5; formed C1–N4, O2–H5
barrier: 36.7 ± 0.6 kcal/mol
reaction energy: 18.6 ± 0.6 kcal/mol

---

reactant: CC#Cc1cc[cH:1]o1.[OH-:2]
product: CC#Cc1cc[c-:1]o1.[OH2:2]
bonds: broken C1–H3; formed H3–O2
barrier: 1.1 ± 0.4 kcal/mol
reaction energy: -3.8 ± 0.4 kcal/mol

reactant: CC#Cc1occ[cH:1]1.[OH-:2]
product: CC#Cc1occ[c-:1]1.[OH2:2]
bonds: broken C1–H3; formed H3–O2
barrier: 4.6 ± 0.4 kcal/mol
reaction energy: 0.2 ± 0.4 kcal/mol

reactant: C[C:1]#Cc1ccco1.[OH-:2]
product: C/[C:1](=[C-]/c1ccco1)[OH:2]
bonds: formed C1–O2
barrier: 10.1 ± 0.4 kcal/mol
reaction energy: -17.6 ± 0.4 kcal/mol

reactant: CC#[C:1]c1ccco1.[OH-:2]
product: C/[C-]=[C:1](/c1ccco1)[OH:2]
bonds: formed C1–O2
barrier: 13.5 ± 0.4 kcal/mol
reaction energy: -6.1 ± 0.5 kcal/mol

---

reactant: CO[CH2:1]C=O.[OH-:2]
product: CO/[CH:1]=C/[O-].[OH2:2]
bonds: broken C1–H3; formed H3–O2
barrier: 0.8 ± 0.2 kcal/mol
reaction energy: -19.5 ± 0.2 kcal/mol

reactant: COC[CH:1]=O.[OH-:2]
product: COC[C-:1]=O.[OH2:2]
bonds: broken C1–H3; formed H3–O2
barrier: 8.0 ± 0.2 kcal/mol
reaction energy: 5.3 ± 0.3 kcal/mol

reactant: O=CCO[CH3:1].[OH-:2]
product: O=CCO[CH2-:1].[OH2:2]
bonds: broken C1–H3; formed H3–O2
barrier: 16.8 ± 0.2 kcal/mol
reaction energy: 16.4 ± 0.2 kcal/mol

---

reactant: Clc1cc[cH:2][o:1]1.[Cl-:3]
product: Cl/C(=C/C=[CH:2]/[Cl:3])[O-:1]
bonds: broken O1–C2; formed C2–Cl3
barrier: 37.4 ± 0.5 kcal/mol
reaction energy: 3.3 ± 0.5 kcal/mol

reactant: Clc1c[cH:1][cH:3][o:2]1.[Cl-:4]
product: Cl/C(=C/[C:1]#[CH:3])[O-:2].[ClH:4]
bonds: broken C1–H5, O2–C3; formed H5–Cl4
barrier: 52.9 ± 0.5 kcal/mol
reaction energy: 27.0 ± 0.5 kcal/mol

reactant: Cl[c:1]1ccc[o:2]1.[Cl-:3]
product: Cl[C:1](=C/C=C\[O-:2])[Cl:3]
bonds: broken C1–O2; formed C1–Cl3
barrier: 60.8 ± 0.5 kcal/mol
reaction energy: 22.5 ± 0.5 kcal/mol

reactant: Cl[c:2]1[cH:1]cc[o:3]1.[Cl-]
product: Cl[CH:2]=[C:1]=CC=[O:3].[Cl-]
bonds: broken C1–H4, C2–O3; formed C2–H4
barrier: 64.5 ± 0.5 kcal/mol
reaction energy: 28.3 ± 0.5 kcal/mol

---

reactant: C[CH2:1]C=O.C[S-:2]
product: C/[CH:1]=C\[O-].C[SH:2]
bonds: broken C1–H3; formed H3–S2
barrier: 13.6 ± 0.4 kcal/mol
reaction energy: 12.9 ± 0.4 kcal/mol

reactant: C[CH2:2][CH:1]=O.[S-][CH3:3]
product: C[CH3:2].O=[CH:1][CH2:3][S-]
bonds: broken C1–C2, C3–H4; formed C1–C3, C2–H4
barrier: 72.8 ± 0.4 kcal/mol
reaction energy: -7.0 ± 0.4 kcal/mol

reactant: C[CH2:2][CH:1]=O.C[S-:3]
product: C[CH2:2][S:3]C.O=[CH-:1]
bonds: broken C1–C2; formed C2–S3
barrier: 89.3 ± 2.0 kcal/mol
reaction energy: 52.0 ± 0.4 kcal/mol

---

reactant: C[O-:2].Cc1cc[cH:1]o1
product: C[OH:2].Cc1cc[c-:1]o1
bonds: broken C1–H3; formed H3–O2
barrier: 4.2 ± 0.3 kcal/mol
reaction energy: 2.5 ± 0.3 kcal/mol

reactant: C[O-:2].c1coc([CH3:1])c1
product: C[OH:2].c1coc([CH2-:1])c1
bonds: broken C1–H3; formed H3–O2
barrier: 6.1 ± 0.3 kcal/mol
reaction energy: 1.6 ± 0.3 kcal/mol

reactant: C[O-:2].Cc1occ[cH:1]1
product: C[OH:2].Cc1occ[c-:1]1
bonds: broken C1–H3; formed H3–O2
barrier: 6.2 ± 0.3 kcal/mol
reaction energy: 5.7 ± 0.3 kcal/mol

reactant: C[O-:2].Cc1c[cH:1]co1
product: C[OH:2].Cc1c[c-:1]co1
bonds: broken C1–H3; formed H3–O2
barrier: 7.1 ± 0.3 kcal/mol
reaction energy: 6.1 ± 0.3 kcal/mol

reactant: C[O-:2].Cc1cc[cH:1]o1
product: C[C-]1C=C[CH:1]([O:2]C)O1
bonds: formed C1–O2
barrier: 15.8 ± 0.4 kcal/mol
reaction energy: 13.5 ± 2.0 kcal/mol

---

reactant: O=[CH:1][C:2](F)(F)[F:3].[Br-:4]
product: [O-][CH:1]([C:2](F)(F)[Br:4])[F:3]
bonds: broken C2–F3; formed C1–F3, C2–Br4
barrier: 39.1 ± 0.5 kcal/mol
reaction energy: 25.7 ± 0.6 kcal/mol

reactant: O=[CH:1][C:2](F)(F)F.[Br-]
product: F[CH:2](F)F.[Br-].[O+]#[C-:1]
bonds: broken C1–C2, C1–H3; formed C2–H3
barrier: 56.5 ± 0.5 kcal/mol
reaction energy: -7.5 ± 0.5 kcal/mol

reactant: O=C[C:1](F)(F)[F:2].[Br-:3]
product: O=C[C:1](F)(F)[Br:3].[F-:2]
bonds: broken C1–F2; formed C1–Br3
barrier: 74.9 ± 0.5 kcal/mol
reaction energy: 60.7 ± 0.6 kcal/mol

---

reactant: FC(F)(F)c1cc[cH:1]o1.[OH-:2]
product: FC(F)(F)c1cc[c-:1]o1.[OH2:2]
bonds: broken C1–H3; formed H3–O2
barrier: 0.3 ± 0.7 kcal/mol
reaction energy: -5.6 ± 0.7 kcal/mol

reactant: FC(F)(F)c1occ[cH:1]1.[OH-:2]
product: FC(F)(F)c1occ[c-:1]1.[OH2:2]
bonds: broken C1–H3; formed H3–O2
barrier: 2.8 ± 0.7 kcal/mol
reaction energy: -3.5 ± 0.7 kcal/mol

reactant: FC(F)(F)c1c[cH:1]co1.[OH-:2]
product: FC(F)(F)c1c[c-:1]co1.[OH2:2]
bonds: broken C1–H3; formed H3–O2
barrier: 3.0 ± 0.7 kcal/mol
reaction energy: -1.5 ± 0.7 kcal/mol

reactant: FC(F)(F)c1occ[cH:1]1.[OH-:2]
product: FC(F)(F)[C-]1OC=C[CH:1]1[OH:2]
bonds: formed C1–O2
barrier: 15.7 ± 0.7 kcal/mol
reaction energy: 5.8 ± 0.8 kcal/mol

---

reactant: N#C[CH2-:2].c1coc(-c2cc[cH:1]o2)c1
product: N#C[CH3:2].c1coc(-c2cc[c-:1]o2)c1
bonds: broken C1–H3; formed H3–C2
barrier: 11.5 ± 0.9 kcal/mol
reaction energy: 4.2 ± 0.9 kcal/mol

reactant: [CH2-][C:3]#[N:4].c1c[cH:1]c(-c2occ[cH:2]2)o1
product: C=[C:3]1[C@@H:1]2C=COC2=C2OC=C[C@H:2]2[N-:4]1
bonds: formed C1–C3, C2–N4
barrier: 66.1 ± 0.9 kcal/mol
reaction energy: 62.4 ± 0.9 kcal/mol